Loss of hydrogen bromide, calculated (gas phase, electronic energies; products apart; closed-shell steps only)

barrier, reaction energy in eV
N[Si@@]1(CO)CC[C@]1(O)Br>>Br.N[Si]1(CO)CCC1=O  1.35 ± 0.03  0.69 ± 0.03
C/C=C(\N=O)N(Br)CO>>Br.C=C/C(N=O)=N/CO  2.05 ± 0.09  0.04 ± 0.03
CC1(Br)CC=CCO1>>Br.C=C1CC=CCO1  1.36 ± 0.03  1.13 ± 0.03
C[C@@H]1CNS[C@@](C)(Br)[C@H]1F>>Br.C=C1SNC[C@@H](C)[C@@H]1F  2.72 ± 0.03  1.22 ± 0.03
CC(O)(Br)CO>>Br.CC(O)C=O  2.31 ± 0.02  0.72 ± 0.02
CO/N=C(/[C@@H](C)O)[C@@H](C)Br>>Br.C=C/C(=N\OC)C(C)O  2.16 ± 0.03  0.80 ± 0.03
CC[C@@]1(S)C[C@H]1Br>>Br.CCC1(S)C=C1  3.21 ± 0.02  1.91 ± 0.02
CC(=O)OCPC(F)Br>>Br.CC(=O)OC/P=C/F  2.25 ± 0.03  0.85 ± 0.03
C[C@@]1(Br)C[C@]1(N)CN=O>>Br.CC1=CC1(N)CN=O  2.86 ± 0.03  1.71 ± 0.03
CC(O)(Br)CO>>Br.CC(=O)CO  1.08 ± 0.02  0.53 ± 0.02
O=C(CCBr)C(=S)Cl>>Br.C=CC(=O)C(=S)Cl  2.61 ± 0.02  0.88 ± 0.02
C[C@@H](Br)[C@](C)(O)S>>Br.CC(C)C(O)=S  2.66 ± 0.02  0.23 ± 0.02